Reactions found by calculation (gas phase, electronic energies; products apart; ±0.7 kcal/mol)

reactant: C=C=C=C(N)[CH:1]([NH2:2])[O:3]CO
product: C=C=C=C(N)[CH:1]=[NH:2].OC[OH:3]
bonds: broken C1–O3, N2–H4; formed O3–H4
barrier: 50.1 kcal/mol
reaction energy: 10.6 kcal/mol

reactant: C=C=C=C(N)C(N)[O:1][CH2:2][OH:3]
product: C=C=C=C(N)C(N)[OH:1].[CH2:2]=[O:3]
bonds: broken O1–C2, O3–H4; formed O1–H4
barrier: 50.1 kcal/mol
reaction energy: 15.2 kcal/mol

reactant: C=[C:1]=[C:2]=C(N)C(N)OC[OH:3]
product: C=[C:1]1[CH:2]=C(N)C(N)OC[O:3]1
bonds: broken O3–H4; formed C1–O3, C2–H4
barrier: 73.6 kcal/mol
reaction energy: -31.7 kcal/mol